Calculated relative energies of isomers, kcal/mol (gas phase, electronic energies; best shapes found)

isomer,energy
O=C1C(=S)P2NCCC12,0.0
O=CC(=S)P1C=CCN1,6.1 ± 0.6
O=C(C=S)C1CCN=P1,6.8 ± 0.7
O=C1CCCN=PC1=S,10.4 ± 0.6
OC1=C2CCNP2C1=S,12.0 ± 0.6
[O-]C1=CCC[NH+]=PC1=S,31.6 ± 2.1